Computed reactant, transition state and product (electronic energies, gas phase; ±3 kJ/mol)

O=C=C=C=C1CS1 → C=C1SC1=C=C=O ([1,3] shift of a group)

Start (Å)
O 0.146 4.185 -0.383
C 0.016 3.030 -0.278
C -0.242 1.783 -0.101
C -0.165 0.505 -0.126
C -0.142 -0.788 -0.131
C 0.278 -2.013 0.544
S -0.603 -2.198 -1.050
H 1.328 -2.273 0.522
H -0.278 -2.329 1.415

Saddle point (Å), 117 kJ/mol above the start
O 0.323 4.049 -0.651
C 0.179 2.906 -0.494
C 0.012 1.641 -0.310
C -0.126 0.398 -0.149
C -0.354 -0.915 0.015
C 0.325 -1.813 0.840
S -1.198 -1.964 -1.087
H 1.384 -1.718 1.052
H -0.210 -2.680 1.196

Product (Å), -25 kJ/mol from the start
O -0.175 3.673 -1.435
C -0.091 2.607 -0.977
C 0.155 1.507 -0.330
C -0.207 0.242 -0.297
C -0.080 -1.034 0.271
C 0.505 -1.825 1.161
S -1.274 -0.986 -1.041
H 1.249 -1.411 1.825
H 0.253 -2.871 1.235

Bond lengths, start to saddle to product (Å; atoms in order): C6-S7 1.83, 2.46, 2.95; C4-S7 2.89, 2.76, 1.79


CC[C@@H]1CC(F)=C=C2C[C@H]21 → C=C(F)C#CC/C=C/CC

Start (Å)
C -1.995 -0.728 -0.356
C -0.844 -1.382 0.399
C 0.428 -0.532 0.505
C 0.172 0.797 1.285
C -0.394 1.866 0.382
F -1.466 2.541 0.823
C 0.190 1.995 -0.794
C 0.981 1.078 -1.317
C 2.317 0.529 -1.152
C 1.031 -0.321 -0.884
H -2.827 -1.424 -0.455
H -2.366 0.155 0.162
H -1.692 -0.421 -1.356
H -1.171 -1.641 1.408
H -0.582 -2.325 -0.089
H 1.151 -1.099 1.100
H -0.515 0.606 2.110
H 1.110 1.141 1.723
H 2.866 0.188 -2.019
H 2.926 0.895 -0.333
H 0.915 -1.146 -1.575

Saddle point (Å), 100 kJ/mol above the start
C -1.865 -1.171 -0.257
C -0.614 -1.514 0.540
C 0.522 -0.505 0.398
C -0.106 1.023 1.319
C -0.476 2.041 0.399
F -1.776 2.334 0.211
C 0.453 2.309 -0.556
C 1.453 1.734 -1.035
C 2.216 0.504 -1.272
C 0.983 -0.262 -0.930
H -2.652 -1.898 -0.060
H -2.246 -0.184 0.004
H -1.676 -1.180 -1.330
H -0.872 -1.591 1.598
H -0.250 -2.500 0.243
H 1.338 -0.716 1.084
H -0.894 0.680 1.983
H 0.817 1.237 1.839
H 2.562 0.377 -2.293
H 3.043 0.400 -0.575
H 0.277 -0.344 -1.746

Product (Å), -119 kJ/mol from the start
C -1.091 -2.934 -1.145
C 0.221 -2.985 -0.381
C 0.971 -1.689 -0.319
C -0.829 3.887 2.460
C -0.711 3.705 1.148
F -1.324 4.554 0.299
C 0.021 2.675 0.495
C 0.648 1.809 -0.067
C 1.378 0.738 -0.745
C 0.570 -0.529 -0.839
H -1.568 -3.913 -1.154
H -1.786 -2.227 -0.694
H -0.930 -2.632 -2.180
H 0.039 -3.324 0.642
H 0.875 -3.740 -0.824
H 1.923 -1.716 0.202
H -1.411 4.708 2.847
H -0.338 3.206 3.134
H 1.644 1.088 -1.745
H 2.311 0.544 -0.215
H -0.377 -0.453 -1.357

Bond lengths, start to saddle to product (Å; atoms in order): C3-C4 1.56, 1.89, 6.48; C8-C10 1.47, 2.05, 2.46


C[SiH2]C1=C(N)CCCC1 → C[SiH2]C1CCCCC1=N ([1,3] hydrogen shift)

Start (Å)
C 2.926 1.317 -0.684
Si 2.247 -0.173 0.213
C 0.402 -0.257 0.105
C -0.438 -0.099 1.151
N -0.036 0.276 2.435
C -1.937 -0.208 1.038
C -2.396 -0.809 -0.282
C -1.620 -0.181 -1.428
C -0.144 -0.518 -1.290
H 2.548 2.241 -0.245
H 2.630 1.298 -1.733
H 4.015 1.339 -0.646
H 2.812 -1.395 -0.407
H 2.709 -0.143 1.624
H -0.605 -0.106 3.172
H 0.946 0.163 2.629
H -2.307 -0.807 1.876
H -2.360 0.791 1.169
H -2.217 -1.887 -0.278
H -3.470 -0.661 -0.401
H -1.751 0.905 -1.399
H -1.996 -0.529 -2.390
H 0.429 0.059 -2.023
H 0.015 -1.569 -1.555

Saddle point (Å), 252 kJ/mol above the start
C 3.296 0.322 -0.544
Si 1.939 -0.530 0.412
C 0.331 0.339 0.138
C -0.636 0.276 1.187
N -0.243 1.089 2.147
C -1.916 -0.493 1.117
C -2.157 -0.952 -0.326
C -1.717 0.132 -1.308
C -0.193 0.283 -1.297
H 3.432 1.344 -0.188
H 3.045 0.368 -1.604
H 4.245 -0.207 -0.449
H 1.875 -1.936 -0.076
H 2.249 -0.557 1.858
H -0.559 0.923 3.103
H 0.706 1.316 1.235
H -1.866 -1.346 1.799
H -2.735 0.142 1.458
H -1.583 -1.861 -0.523
H -3.209 -1.198 -0.460
H -2.182 1.081 -1.023
H -2.060 -0.103 -2.316
H 0.097 1.180 -1.846
H 0.242 -0.564 -1.841

Product (Å), 20 kJ/mol from the start
C 3.158 -0.275 -0.693
Si 1.772 -0.578 0.517
C 0.415 0.711 0.277
C -0.643 0.547 1.328
N -0.637 1.328 2.339
C -1.642 -0.577 1.131
C -1.863 -0.928 -0.346
C -1.631 0.305 -1.207
C -0.153 0.688 -1.171
H 3.567 0.727 -0.562
H 2.815 -0.368 -1.723
H 3.967 -0.991 -0.543
H 1.199 -1.927 0.294
H 2.274 -0.509 1.905
H -1.397 1.084 2.974
H 0.898 1.669 0.479
H -1.289 -1.450 1.684
H -2.581 -0.267 1.591
H -1.167 -1.712 -0.656
H -2.868 -1.324 -0.482
H -2.238 1.130 -0.827
H -1.939 0.128 -2.238
H -0.010 1.665 -1.628
H 0.394 -0.026 -1.794

Changing bonds at start, saddle and product (Å; atoms numbered as listed): N5-H16 1.01, 1.34, 2.44; C3-H16 2.62, 1.52, 1.09